Easiest reactions found, calculated (gas phase, electronic energies; relative to separate molecules; products apart, ions in contact; closed-shell steps only; from a machine-learned potential)

reaction, barrier, reaction energy (kcal/mol)
C#CC(O)O.N#CN(S)C#N >> N#CN(S)C(=N)C=C=C(O)O  29.6 ± 0.8  -37.1 ± 0.8
C#CC(O)O.N#CN(S)C#N >> N#CN(S)/C(O)=N/C=C=CO  47.4 ± 0.8  -31.7 ± 0.8
CNN1CCC1Cl >> CNN1C=CC1.Cl  31.9 ± 0.5  27.8 ± 0.5
CNN1CCC1Cl >> C[NH+]1CCC=N1.[Cl-]  48.1 ± 2.1  -3.5 ± 0.5
CNN1CCC1Cl >> C=C.CN/N=C\Cl  55.3 ± 2.1  9.9 ± 0.5
CNN1CCC1Cl >> C=N.ClC1CCN1  76.4 ± 0.5  0.3 ± 0.5
CC[C@@H](O)O[C@](C)(F)Cl >> C=C(F)OC(O)CC.Cl  40.1 ± 0.6  25.9 ± 0.6
CC[C@@H](O)O[C@](C)(F)Cl >> CC(O)(F)Cl.CCC=O  46.5 ± 0.6  11.9 ± 0.6
CC[C@@H](O)O[C@](C)(F)Cl >> C=C(Cl)OC(O)CC.F  62.8 ± 0.6  24.6 ± 0.6
CC[C@@H](O)O[C@](C)(F)Cl >> CC[C@@H](O)O[C@H](F)CCl  79.1 ± 0.7  5.2 ± 0.6
C=C=C(CC)C1=C(C)SC1 >> C=C=C(CC)C(=C)C(C)=S  29.9 ± 0.7  2.6 ± 0.7
C=C=C(CC)C1=C(C)SC1 >> C=C1SCC12C(C)=C2CC  51.1 ± 0.7  13.6 ± 0.7
NCSN/C=C\CCl >> N=CCCCl.NC=S  43.2 ± 0.6  -5.0 ± 0.6
CO[C@@H]1O[C@@]1(N)C#N >> COC(O)C(=N)C#N  30.8 ± 0.6  -13.8 ± 0.6
CO[C@@H]1O[C@@]1(N)C#N >> COC(=O)C(N)C#N  33.4 ± 0.6  -33.6 ± 0.6
C=CC(C)(O)CBr >> Br.C=CC(=O)CC  55.4 ± 0.5  7.2 ± 0.5
C=CC(C)(O)CBr >> C=CC(=C)CBr.O  72.3 ± 0.5  13.4 ± 0.5
C=CC(C)(O)CBr >> C=C=C(C)CBr.O  80.8 ± 0.5  25.2 ± 0.5
C=CC(C)(O)CBr >> C=CC(C)=O.CBr  87.7 ± 0.5  10.9 ± 0.5
C=CC(C)(O)CBr >> C=C.CC(=O)CBr  87.9 ± 0.5  15.6 ± 0.5
C=CC(C)(O)CBr >> C.C=CC(=O)CBr  88.0 ± 0.5  11.0 ± 0.5
C=C(N)C1NS1.C=C1C=C(S)O1 >> C=C1C=C([S-])O1.CC(=[NH2+])C1NS1  10.1 ± 0.9  -1.0 ± 0.8
C=C(N)C1NS1.C=C1C=C(S)O1 >> C=C1O[C@@]2(S)CC(N)=CNS[C@@H]12  25.6 ± 0.8  -49.6 ± 0.8
C=C(N)C1NS1.C=C1C=C(S)O1 >> C=C1O[C@@H](S)[C@@H]1CC(=N)[C@@H]1NS1  28.2 ± 0.8  -30.7 ± 0.9
C=C(N)C1NS1.C=C1C=C(S)O1 >> N[C@@]1([C@@H]2NS2)CCC2=C[C@@]1(S)O2  36.4 ± 0.8  -3.2 ± 0.8
CC(=O)CC=N.[CH2-][S+](C)C >> C/C([O-])=C/C=N.C[S+](C)C  6.2 ± 0.7  -13.1 ± 0.7
CC(=O)CC=N.[CH2-][S+](C)C >> C=C([O-])CC=N.C[S+](C)C  17.2 ± 0.7  -4.7 ± 0.7
C=C(NC(N)CN)ON >> CC(=N)ON.N=CCN  39.1 ± 0.6  5.0 ± 0.6
C=C(NC(N)CN)ON >> C/C(=[NH+]/C(N)CN)O[NH-]  39.3 ± 0.7  19.4 ± 0.7
C=C(NC(N)CN)ON >> C/C(=N/C(N)CN)ON  59.6 ± 0.6  -6.1 ± 0.6
CCC[C@@H](C=S)[C@@H](S)CC >> CCCC1[CH-][SH+]SC1CC  52.4 ± 2.1  30.3 ± 0.7
CCC[C@@H](C=S)[C@@H](S)CC >> CCC=S.CCCCC=S  75.4 ± 0.7  21.9 ± 0.7
C=C=NSN=C.OC(O)(O)S >> C=NS/N=C(/C)SC(O)(O)O  33.1 ± 0.8  -35.4 ± 0.8
C=C=NSN=C.OC(O)(O)S >> C=NSNC(=C)SC(O)(O)O  41.0 ± 0.9  -27.5 ± 0.8